Isomers, calculated energies in kcal/mol (gas phase, no zero-point energy; best shapes found; machine-learned potential, ±0.6 kcal/mol)

C/C(N)=C1\OC=NC1C < CC(N)=C=CCNC=O < C/C=C(/OC=N)C(C)=N < C=C/C(OC=N)=C(/C)N < C=C[C@]1(C(C)=N)O[C@@H]1N
0.0, 13.5, 14.2, 14.9, 23.7

---

CC(C)C1(F)C(=N)N=CN1C < CC(C)C(F)(C#N)N(C)C=N < [C-]#[N+]C(=N)C(F)(NC)C(C)C < C/N=C/N=C1/NC1(F)C(C)C < C=[N+]1C[N-]C(=N)C1(F)C(C)C
0.0, 11.0, 30.0, 45.8, 51.2

---

N[C@H]1CC=C(S)[C@@H]1F < N[C@H]1CCC(=S)[C@@H]1F < F[C@@H]1[C@@H]2CC[C@@]1(S)N2 < [NH3+]C1CC=C(S)[C-]1F
0.0, 0.8, 14.4, 64.2

---

C=CC(F)(F)CBr < C/C=C/C(F)(F)Br < C[C@H]1[C@H](Br)C1(F)F < C[C@H]1[C@@H](F)[C@]1(F)Br
0.0, 0.3, 14.9, 22.9

---

CC(=N)C(O)(CC#N)C(=N)O < C[C@]1(N)[C@@H](C#N)[C@@]1(O)C(=N)O < CC(=N)C(O)(C=C=N)C(=N)O
0.0, 13.6, 27.0

---

CSC(=O)CN(C)N < CS/C(O)=C/N(C)N < COC(=S)CN(C)N < CS/C(O)=C\N(C)N
0.0, 14.6, 14.7, 20.7